Calculated start, saddle point and product (gas phase, electronic energies; from a machine-learned potential, ±0.04 eV)

O[C@@H]1C=CN[C@]12C=NOSC2 → C=S.O=N/C=C1/NC=CC1O (retro-[4+2] cycloaddition)

19
reactant, positions in Å
O -0.75 1.35 -1.60
C 0.05 0.28 -1.11
C -0.47 -1.06 -1.57
C -1.12 -1.64 -0.56
N -1.08 -0.89 0.62
C -0.03 0.12 0.45
C -0.38 1.40 1.14
N 0.39 2.41 1.23
O 1.61 2.16 0.50
S 2.50 0.92 1.15
C 1.32 -0.43 0.96
H -1.65 1.03 -1.65
H 1.07 0.50 -1.41
H -0.43 -1.41 -2.59
H -1.67 -2.57 -0.57
H -1.03 -1.42 1.48
H -1.34 1.49 1.62
H 1.69 -1.19 0.27
H 1.17 -0.88 1.94

19
transition state, 1.78 eV above the reactant
O -0.65 1.35 -1.79
C 0.05 0.32 -1.11
C -0.34 -1.05 -1.59
C -1.08 -1.65 -0.65
N -1.18 -0.85 0.49
C -0.37 0.25 0.37
C -0.46 1.31 1.29
N 0.38 2.34 1.38
O 1.31 2.34 0.49
S 2.69 0.70 0.82
C 1.63 -0.53 1.09
H -1.56 1.07 -1.89
H 1.10 0.56 -1.22
H -0.12 -1.44 -2.57
H -1.57 -2.61 -0.67
H -1.60 -1.14 1.35
H -1.20 1.26 2.08
H 1.48 -1.29 0.33
H 1.30 -0.77 2.10

19
product, +1.34 eV relative to the reactant
O -0.57 1.42 -1.93
C -0.05 0.40 -1.09
C -0.34 -0.98 -1.62
C -1.14 -1.61 -0.76
N -1.41 -0.80 0.35
C -0.72 0.37 0.28
C -0.65 1.28 1.29
N 0.22 2.38 1.34
O 0.85 2.62 0.31
S 3.17 0.29 0.77
C 2.12 -0.77 1.37
H -1.46 1.17 -2.18
H 1.01 0.62 -0.98
H 0.01 -1.35 -2.57
H -1.58 -2.59 -0.82
H -1.91 -1.11 1.17
H -1.20 1.14 2.20
H 1.52 -1.41 0.73
H 1.95 -0.87 2.44

Bond lengths, start to saddle to product (Å; atoms in order): C6–C11 1.54, 2.26, 3.24; O9–S10 1.66, 2.17, 3.32